Isomers by computed energy, kJ/mol (electronic energies, gas phase; best shapes found; from a machine-learned potential, ±3 kJ/mol)

C/C(=N\[C@@H](C)F)[C@@H](C)S  0
C[C@@H](F)N(C)[C@]1(C)CS1  39
C/C(=C\S)N(C)C(C)F  39

C=CCC(CN)C(C)=N  0
C=CC[C@@H]1CN[C@@]1(C)N  36
C[C@@H]1C[C@@H]2CN1[C@@]2(C)N  45